Calculated reaction energies (gas phase, no zero-point energy; products apart; ±0.6 kcal/mol)

Reactions of C[C@@H]1SCN[C@]1(F)C#N
- CC1SCN=C1C#N.F: ΔE = 5.7 kcal/mol
- CC1=C(C#N)NCS1.F: ΔE = 7.9 kcal/mol
- CC1SCN=C1F.[C-]#[NH+]: ΔE = 29.4 kcal/mol
- C=N[C@](F)(C#N)[C@H](C)S: ΔE = 16.1 kcal/mol
- C=CC(F)(C#N)NCS: ΔE = 21.9 kcal/mol
- CC(SC=N)C(F)=C=N: ΔE = 40.9 kcal/mol
- CCSC/N=C(/F)C#N: ΔE = 16.2 kcal/mol